Lowest calculated barriers found (gas phase, no zero-point energy; products apart, ions in contact; from a machine-learned potential, ±0.7 kcal/mol)

Reactant: NC(N)(O)OC(=O)C(O)Cl
Product: NC(=[NH2+])O.O=C([O-])C(O)Cl
Barrier: 6 kcal/mol
Reaction energy: -4 kcal/mol

Reactant: NC(N)(O)OC(=O)C(O)Cl
Product: Cl.NC(N)(O)OC(=O)C=O
Barrier: 48 kcal/mol
Reaction energy: 15 kcal/mol